Isomers, calculated energies in kJ/mol (electronic energies, gas phase; best shapes found; machine-learned potential, ±2 kJ/mol)

C=NC1=N[C@H]2S[C@H]2O1 < C=NC(=S)/N=C\C=O < C=N[C@]12N=C[C@H](O1)S2
0, 43, 150